Isomers, calculated energies in kcal/mol (electronic energies, gas phase; best shapes found; machine-learned potential, ±0.6 kcal/mol)

| isomer | energy |
|---|---|
| CSCN1COC(=O)C1 | 0 |
| CSCN(C=O)CC=O | 1 |
| COC1CN(C=O)CS1 | 2 |
| O=CCN1CSCC1O | 10 |